Easiest reactions found, calculated (gas phase, no zero-point energy; reactants and products apart; closed-shell steps only; from a machine-learned potential)

# O=C=NCB(O)O.c1cc[nH]c1

| product | barrier (kJ/mol) | reaction energy (kJ/mol) | kind |
|---|---|---|---|
| O=C=NCB(O)OC1C=CNC1 | 173 ± 4 | +50 ± 4 | addition |
| O=C(/N=C\B(O)O)C1CC=CN1 | 203 ± 4 | +67 ± 4 | addition |
| O=C(/N=C\B(O)O)C1C=CNC1 | 227 ± 4 | +70 ± 4 | addition |
| OB(O)C/N=C(/O)C1C=CN=C1 | 240 ± 4 | +65 ± 4 | addition |
| O=C=N[C@H](B(O)O)[C@@H]1C=CCN1 | 249 ± 4 | +26 ± 4 | addition |

---

# C#CCN=C=O.O

| product | barrier (kJ/mol) | reaction energy (kJ/mol) | kind |
|---|---|---|---|
| C#CCNC(=O)O | 148 ± 2 | -98 ± 2 | addition |
| C#CCN=C(O)O | 186 ± 2 | -19 ± 2 | addition |
| C=C(O)CN=C=O | 217 ± 2 | -137 ± 2 | addition |
| O=C=NC/C=C/O | 221 ± 2 | -125 ± 2 | addition |
| O/C=C1/CN=C1O | 234 ± 2 | -29 ± 2 |  |
| C=C1CN1C(=O)O | 267 ± 3 | -47 ± 2 |  |

---

# CCC(N)(CC)CSC

| product | barrier (kJ/mol) | reaction energy (kJ/mol) | kind |
|---|---|---|---|
| CCC(=N)CC.CSC | 363 ± 3 | +63 ± 3 |  |
| CC.CCC(=N)CSC | 429 ± 3 | +56 ± 3 | loss of ethane |
| C/C=C(\N)CSC.CC | 438 ± 9 | +63 ± 3 | loss of ethane |

---

# CBC.CSCN=C=O

| product | barrier (kJ/mol) | reaction energy (kJ/mol) | kind |
|---|---|---|---|
| CSC/N=C/OB(C)C | 35 ± 3 | -164 ± 3 | addition |
| CBO/C(C)=N/CSC | 110 ± 3 | -136 ± 3 |  |
| C=N/C(O[BH-](C)C)=[S+]\C | 184 ± 3 | +10 ± 3 |  |
| C=N/C=[O+]/[BH-](C)C.C=S | 212 ± 3 | +168 ± 3 |  |

---

# Br.O=C=NCc1ccncc1

| product | barrier (kJ/mol) | reaction energy (kJ/mol) | kind |
|---|---|---|---|
| O=C(Br)NCc1ccncc1 | 71 ± 3 | -71 ± 3 | addition |
| O/C(Br)=N/Cc1ccncc1 | 106 ± 3 | +3 ± 3 | addition |
| O=C=NCC1(Br)C=CN=CC1 | 166 ± 3 | +40 ± 3 | addition |
| O=C=NCC1=CCN=CC1Br | 170 ± 3 | +47 ± 3 | addition |
| O=C=NCC1=CC=NC(Br)C1 | 191 ± 4 | +39 ± 3 | addition |
| O=C=NC[C@H]1C=CN=C[C@@H]1Br | 222 ± 4 | +52 ± 3 | addition |

---

# CNC.COCCN=C=O

| product | barrier (kJ/mol) | reaction energy (kJ/mol) | kind |
|---|---|---|---|
| COCC/N=C(/O)N(C)C | 136 ± 3 | -18 ± 3 | addition |

---

# CCC(O)(F)OC

| product | barrier (kJ/mol) | reaction energy (kJ/mol) | kind |
|---|---|---|---|
| CCC(=O)OC.F | 119 ± 2 | -9 ± 2 | loss of hydrogen fluoride |
| CCC(=O)F.CO | 177 ± 2 | +31 ± 2 | loss of methanol |
| CCC(=O)O.CF | 314 ± 2 | +4 ± 2 | loss of fluoromethane |
| C/C=C(\O)F.CO | 327 ± 2 | +133 ± 2 | loss of methanol |

---

# C[C@H]1C[C@@]1(CS)[C@H](C)C#N

| product | barrier (kJ/mol) | reaction energy (kJ/mol) | kind |
|---|---|---|---|
| C[C@H]1C[C@]12CSC(=N)[C@H]2C | 249 ± 3 | -19 ± 3 |  |
| C[C@H]1C[C@]12CSN[C][C@H]2C | 271 ± 3 | +194 ± 3 |  |

---

# C=C(C)C(C)[BH2-][NH+]1CC(=O)C1S

| product | barrier (kJ/mol) | reaction energy (kJ/mol) | kind |
|---|---|---|---|
| BN1CC(=O)C1S.CC=C(C)C | 99 ± 4 | -6 ± 4 |  |

---

# C[Si](C)(C)CN=C=O.O

| product | barrier (kJ/mol) | reaction energy (kJ/mol) | kind |
|---|---|---|---|
| C[Si](C)(C)CNC(=O)O | 152 ± 3 | -96 ± 3 | addition |
| C[Si](C)(C)CN=C(O)O | 179 ± 3 | -10 ± 3 | addition |

---

# C#[N+][O-].CC(=O)NCN=C=O

| product | barrier (kJ/mol) | reaction energy (kJ/mol) | kind |
|---|---|---|---|
| CC(=O)NCn1cnoc1=O | 88 ± 3 | -236 ± 3 | [3+2] cycloaddition |
| CC(=N)O/C=N\OCN=C=O | 299 ± 3 | -50 ± 3 |  |

---

# CC(=O)NCN=C=O.CCO

| product | barrier (kJ/mol) | reaction energy (kJ/mol) | kind |
|---|---|---|---|
| CCOC(C)=O.NCN=C=O | 177 ± 3 | -5 ± 3 |  |